Computed reactions, easiest found (gas phase, no zero-point energy; products apart; closed-shell steps only; from a machine-learned potential)

C=C1CN=CCN1N
→ C=CNCC(=C)N=N: barrier 202 ± 2 kJ/mol, ΔE = 50 ± 2 kJ/mol

C=C1C2C1C21[BH2-][SH+]C1(C)O
→ C=C1[C@H]2[C@@H]1[C@]2([BH2-]S)C(C)=[OH+]: barrier 36 ± 3 kJ/mol, ΔE = 24 ± 3 kJ/mol  (ring opening)
→ C=C1C2C1C21[BH2-][SH+]C1=C.O: barrier 333 ± 3 kJ/mol, ΔE = 91 ± 3 kJ/mol  (loss of water)

NOC(N)(Cl)C1CC1
→ Cl.N=C(ON)C1CC1: barrier 62 ± 2 kJ/mol, ΔE = 29 ± 2 kJ/mol  (loss of hydrogen chloride)
→ NOC([NH3+])(Cl)[C-]1CC1: barrier 324 ± 2 kJ/mol, ΔE = 304 ± 2 kJ/mol  ([1,3] hydrogen shift)

C=C1CCCN=C1C#N
→ CC1=C(C#N)N=CCC1: barrier 264 ± 3 kJ/mol, ΔE = -17 ± 3 kJ/mol  ([1,5] hydrogen shift)
→ C=CC(=C)C(C#N)N=C: barrier 404 ± 3 kJ/mol, ΔE = 118 ± 3 kJ/mol
→ C=C1CC2CN2C1=C=N: barrier 495 ± 9 kJ/mol, ΔE = 196 ± 3 kJ/mol

C[C@H](N=S)[C@](C)(Cl)CO
→ C/C=N/S.C=C(Cl)CO: barrier 181 ± 9 kJ/mol, ΔE = 49 ± 9 kJ/mol
→ C[C@@H]1NSOC[C@@]1(C)Cl: barrier 186 ± 9 kJ/mol, ΔE = -83 ± 9 kJ/mol
→ C/C(CO)=C(\C)N=S.Cl: barrier 200 ± 9 kJ/mol, ΔE = 58 ± 9 kJ/mol  (loss of hydrogen chloride)
→ C=C(CO)C(C)N=S.Cl: barrier 206 ± 9 kJ/mol, ΔE = 91 ± 9 kJ/mol  (loss of hydrogen chloride)
→ C/C(=C\O)C(C)N=S.Cl: barrier 237 ± 9 kJ/mol, ΔE = 72 ± 9 kJ/mol  (loss of hydrogen chloride)

CC1(C)OCC1(N)O
→ CC1(C)OCC1=O.N: barrier 170 ± 2 kJ/mol, ΔE = 38 ± 2 kJ/mol  (loss of ammonia)
→ CC1(C)OCC1=N.O: barrier 250 ± 2 kJ/mol, ΔE = 59 ± 2 kJ/mol  (loss of water)
→ C=O.CC(C)=C(N)O: barrier 256 ± 2 kJ/mol, ΔE = 58 ± 2 kJ/mol  (retro-[2+2] cycloaddition)
→ CC(C)OCC(N)=O: barrier 265 ± 2 kJ/mol, ΔE = -100 ± 2 kJ/mol
→ COC(C)(C)C(N)=O: barrier 266 ± 2 kJ/mol, ΔE = -97 ± 2 kJ/mol
→ CC1(C)OC=C1N.O: barrier 286 ± 2 kJ/mol, ΔE = 95 ± 2 kJ/mol  (loss of water)

CCC=C=C(/C=C(/C)N)CO
→ CC/C=C/C(=C\C(C)=N)CO: barrier 101 ± 3 kJ/mol, ΔE = -45 ± 3 kJ/mol  ([1,5] hydrogen shift)
→ CC/C=C\C(=C/C(C)=N)CO: barrier 103 ± 3 kJ/mol, ΔE = -27 ± 3 kJ/mol  ([1,5] hydrogen shift)
→ C=O.CCC=C=C=CC(C)N: barrier 269 ± 3 kJ/mol, ΔE = 161 ± 3 kJ/mol  (loss of formaldehyde)
→ C/C=C/C1=C(CO)[C@H]1[C@@H](C)N: barrier 295 ± 3 kJ/mol, ΔE = 87 ± 3 kJ/mol
→ C=O.CCC=C=C/C=C(/C)N: barrier 359 ± 3 kJ/mol, ΔE = 86 ± 3 kJ/mol  (loss of formaldehyde)

CSCSC(C)(O)F
→ CSCSC(C)=O.F: barrier 149 ± 2 kJ/mol, ΔE = 3 ± 2 kJ/mol  (loss of hydrogen fluoride)
→ CC(=O)F.CSCS: barrier 190 ± 2 kJ/mol, ΔE = 14 ± 2 kJ/mol
→ C=C(O)SCSC.F: barrier 263 ± 2 kJ/mol, ΔE = 86 ± 2 kJ/mol  (loss of hydrogen fluoride)
→ C=C(O)F.CSCS: barrier 299 ± 2 kJ/mol, ΔE = 119 ± 2 kJ/mol
→ C=C(F)SCSC.O: barrier 331 ± 2 kJ/mol, ΔE = 103 ± 2 kJ/mol  (loss of water)
→ CCSSC(C)(O)F: barrier 352 ± 2 kJ/mol, ΔE = -44 ± 2 kJ/mol